Calculated reactions, lowest barriers found (gas phase, no zero-point energy; reactants and products apart; closed-shell steps only)

{"reactant": "C#CCONC.OCC(Cl)CS", "reactions_ev": [{"product": "C=C(CONC)SCC(Cl)CO", "barrier": 3.1, "reaction_energy": -1.52, "error": 0.09, "type": "addition"}]}


{"reactant": "FC1=C=C(Br)SCC1", "reactions_ev": [{"product": "C=C(F)C#CBr.C=S", "barrier": 2.06, "reaction_energy": 1.54, "error": 0.03, "type": "retro-[4+2] cycloaddition"}, {"product": "C=C.FC#CC(=S)Br", "barrier": 2.39, "reaction_energy": 1.87, "error": 0.02, "type": "retro-[4+2] cycloaddition"}, {"product": "FC1=C=C(SBr)CC1", "barrier": 2.47, "reaction_energy": 0.56, "error": 0.03}, {"product": "Br.FC1=CCSC#C1", "barrier": 2.54, "reaction_energy": 1.64, "error": 0.03, "type": "loss of hydrogen bromide"}, {"product": "CC(F)(C#CBr)C=S", "barrier": 3.43, "reaction_energy": 0.38, "error": 0.03}]}


{"reactant": "C[C@H]1[C@@H](C)C=N[C@@H]1C", "reactions_ev": [{"product": "C[C-]1[NH+]=C[C@H](C)[C@@H]1C", "barrier": 3.23, "reaction_energy": 1.6, "error": 0.02, "type": "[1,2] hydrogen shift"}, {"product": "C.CC1=CN=CC1C", "barrier": 3.37, "reaction_energy": 0.75, "error": 0.02, "type": "loss of methane"}, {"product": "C[C@@H]1[C@@H]2C[C@H]1N[C@@H]2C", "barrier": 3.76, "reaction_energy": 1.03, "error": 0.09}]}